Addition: 10 computed examples (gas phase, no zero-point energy; relative to separate molecules; closed-shell steps only)

(barrier, reaction energy; eV)
- CC(=O)OC(C)=C=O.O=CO → C=C(OC(C)=O)C(=O)C(O)O: 2.01 ± 0.02, -0.57 ± 0.02
- Br.CC(Cl)=C=O → CC(Cl)C(=O)Br: 0.58 ± 0.02, -1.47 ± 0.02
- C=CC(C)=C=O.O=CO → C/C=C(/C)C(=O)C(=O)O: 1.88 ± 0.02, -1.03 ± 0.02
- C=P.CC=C=O → C=PC(=O)CC: 1.55 ± 0.02, -1.28 ± 0.02
- C=NC(N)O.N#CC1=C[SiH2]1 → N#CC1(C/N=C(/N)O)C[SiH2]1: 1.08 ± 0.03, -2.01 ± 0.03
- F.NC(=O)CC=C=O → NC(O)(F)CC=C=O: 1.03 ± 0.02, 0.03 ± 0.02
- C#CCC(C)=C=O.O → CC(=C=O)C/C=C/O: 2.44 ± 0.01, -1.21 ± 0.01
- C=CC(=C)OC.CC=C=O → C=CC(=O)C(C)(C=C)OC: 1.99 ± 0.02, -0.85 ± 0.02
- C=CC=C.CC=C=O → C=CCCOC#CC: 2.17 ± 0.01, 0.72 ± 0.01
- O=C=CC[SiH3].P → O=CC(P)C[SiH3]: 1.63 ± 0.02, -1.10 ± 0.02